Lowest calculated barriers found (gas phase, electronic energies; products apart; closed-shell steps only)

**C=CCC(Cl)Cl**

| product | barrier (kcal/mol) | reaction energy (kcal/mol) | kind |
|---|---|---|---|
| C=C/C=C\Cl.Cl | 58.3 ± 0.4 | 12.6 ± 0.4 | loss of hydrogen chloride |
| C=C/C=C/Cl.Cl | 59.3 ± 0.4 | 12.9 ± 0.4 | loss of hydrogen chloride |
| ClC[C@H]1C[C@H]1Cl | 71.8 ± 0.4 | 5.5 ± 0.4 |  |
| ClC[C@H]1C[C@@H]1Cl | 73.1 ± 2.0 | 5.3 ± 0.4 |  |
| ClC(Cl)C1CC1 | 76.2 ± 2.0 | 5.4 ± 0.4 |  |
| C=CC(Cl)CCl | 76.7 ± 0.5 | -2.0 ± 0.4 |  |
| C/C=C/C(Cl)Cl | 83.1 ± 0.4 | -1.3 ± 0.4 | [1,3] hydrogen shift |

**CCC(Cl)Cl**

| product | barrier (kcal/mol) | reaction energy (kcal/mol) | kind |
|---|---|---|---|
| C/C=C\Cl.Cl | 58.9 ± 0.4 | 16.4 ± 0.3 | loss of hydrogen chloride |
| C/C=C/Cl.Cl | 59.1 ± 0.4 | 17.0 ± 0.3 | loss of hydrogen chloride |
| CC(Cl)CCl | 81.2 ± 0.3 | -3.2 ± 0.3 |  |
| C=C.ClCCl | 91.6 ± 2.0 | 30.1 ± 0.3 | loss of ethylene |
| C=CC(Cl)Cl.[H][H] | 127.9 ± 0.3 | 39.5 ± 0.3 | loss of hydrogen |

**O=C(O)C[C@@H]1[C@H]2CCC[C@H]21**

| product | barrier (kcal/mol) | reaction energy (kcal/mol) | kind |
|---|---|---|---|
| O=C(O)CC=C1CCCC1 | 71.3 ± 2.1 | -5.1 ± 0.4 |  |
| OC(O)=C[C@H]1[C@@H]2CCC[C@H]12 | 77.3 ± 0.4 | 24.1 ± 0.4 | [1,3] hydrogen shift |
| C[C@H]1[C@@H]2CCC[C@H]12.O=C=O | 79.7 ± 0.4 | -4.7 ± 0.4 | loss of carbon dioxide |

**CN=C=C1CC1=N**

| product | barrier (kcal/mol) | reaction energy (kcal/mol) | kind |
|---|---|---|---|
| CNC#CCC#N | 27.4 ± 0.5 | -28.1 ± 0.5 |  |
| C=NC#CC(C)=N | 59.4 ± 0.5 | -18.9 ± 0.5 |  |
| CN=C=CCC#N | 62.9 ± 0.5 | -42.6 ± 0.5 |  |
| C=NC#CCC=N | 67.7 ± 2.1 | -13.7 ± 0.5 |  |
| CN=C=C(C)C#N | 72.7 ± 0.6 | -45.8 ± 0.5 |  |
| NC1=C(C2=NC2)C1 | 73.4 ± 0.5 | 10.4 ± 0.5 |  |

**C=C1SN=CN1CC**

| product | barrier (kcal/mol) | reaction energy (kcal/mol) | kind |
|---|---|---|---|
| C=C.Cc1ncns1 | 49.2 ± 0.6 | 3.1 ± 0.6 | loss of ethylene |
| C=C.C=C1N=CNS1 | 65.0 ± 0.7 | 31.7 ± 0.6 | loss of ethylene |
| C=C1SN[C]N1CC | 66.7 ± 0.6 | 28.4 ± 0.6 | [1,2] hydrogen shift |
| C=C1[N-]C(CC)N=[S+]1 | 72.2 ± 2.1 | 45.8 ± 2.1 | [1,2] shift of a group |

**CC(C)=C(Br)C(C)(C)N**

| product | barrier (kcal/mol) | reaction energy (kcal/mol) | kind |
|---|---|---|---|
| C=C(C)C(Br)=C(C)C.N | 68.0 ± 0.6 | 9.9 ± 0.7 | loss of ammonia |
| CC(C)C1(Br)NC1(C)C | 80.3 ± 0.6 | 3.4 ± 0.6 |  |
| CC1(C)NC(C)(C)C1Br | 82.5 ± 2.1 | -2.0 ± 0.6 |  |